Hydrogen transfer between molecules: 9 computed examples (gas phase, electronic energies; relative to separate molecules; products in contact; from a machine-learned potential)

(barrier, reaction energy; kJ/mol)
Cl.O=[N+]([O-])[SiH2]Cl | O=[N+](O)[SiH2]Cl.[Cl-] | 138 ± 2 | 136 ± 2
CC1=NOCO1.COn1oc(S)nc1=S | CC1=[NH+]OCO1.COn1oc(=S)nc1[S-] | -4 ± 4 | -16 ± 4
C=NC1=CCN1.ClCN1CCN1 | C[N-]C1=CCN1.Cl/C=[N+]1/CCN1 | 226 ± 9 | 196 ± 9
N=C(N)CCS.O/C(Cl)=C(\F)Br | NC(=[NH2+])CCS.[O-]/C(Cl)=C(\F)Br | -35 ± 4 | -46 ± 4
COCC(O)=S.N/C(F)=C1\CN1 | COCC(=O)[S-].N/C(F)=C1\C[NH2+]1 | 14 ± 4 | -14 ± 4
CS(=O)CCl.[CH2-][S+](C)C | C=S([O-])CCl.C[S+](C)C | 67 ± 3 | 38 ± 3
C=CNC#CS.NC(Cl)=C=O | C=C[NH+]=C=C=S.N/C(Cl)=C\[O-] | 76 ± 3 | -21 ± 9
C=C(N)/C=N/N.PO[C@]12C[C@H]1N2 | C/C(N)=C/N=[NH2+].[PH-]O[C@]12C[C@H]1N2 | 109 ± 9 | 97 ± 9
CC/N=C/NP.O=NC1C=CO1 | CC/N=C/[NH+]=P.[O-]NC1C=CO1 | 84 ± 9 | 24 ± 9